Loss of acetaldehyde, calculated reaction energy and barrier (gas phase, no zero-point energy; products apart; closed-shell steps only; machine-learned potential)

(reaction energy, barrier; kcal/mol)
C[C@@H](O)[C@@H](N)C#CO → CC=O.NC=C=CO: 5.6 ± 0.6, 43.3 ± 0.6
C=COC(C)(C=N)/C=N/C → C/N=C/C(C)=C=N.CC=O: 5.1 ± 0.7, 51.3 ± 0.7
CC(=C=O)C(=O)SCC(C)O → CC=O.CSC(=O)C(C)=C=O: 15.9 ± 0.8, 92.8 ± 0.8
C=C(C)C(C)(OCC)C(=O)Cl → CC(C)=C(C)C(=O)Cl.CC=O: 1.5 ± 0.8, 45.4 ± 0.8
C/C=C/C(C)(C)C(C)O → C/C=C/C(C)C.CC=O: 15.2 ± 0.4, 88.4 ± 0.4
C=COC(C)(C)CBr → C=C(C)CBr.CC=O: 6.2 ± 0.6, 45.2 ± 0.6
C=COC(C)(C=N)/C=N/C → CC=O.CN=C=C(C)C=N: 5.7 ± 0.7, 54.4 ± 0.7
C=COC(=O)C(C)O → CC(O)=C=O.CC=O: 37.8 ± 0.3, 69.6 ± 0.3
CC(C)=C=NC(C)O → CC(C)C#N.CC=O: -13.1 ± 0.6, 24.1 ± 0.6
C=C(N)C[C@@H](C)N[C@@H](C)O → C=C(N)CC(C)N.CC=O: 13.7 ± 0.7, 38.2 ± 0.7
C=COC(C)(C)CBr → CC(C)=CBr.CC=O: 5.9 ± 0.6, 45.9 ± 0.6
C[C@@H](O)[C@@H](N)C#CO → CC=O.NCC#CO: 17.9 ± 0.6, 90.1 ± 0.6